Computed reactant, transition state and product (gas phase, no zero-point energy; ±0.5 kcal/mol)

C[C@@H]1N[C@H](N)C1=N → CC([C]N)/N=C/N

16
reactant, positions in Å
C -0.803 -1.333 -1.426
C -0.310 -1.151 -0.008
N -1.080 -0.210 0.862
C 0.120 0.638 1.127
N -0.024 2.032 0.815
C 0.900 -0.255 0.159
N 1.991 -0.196 -0.472
H -0.093 -1.933 -1.992
H -0.903 -0.369 -1.924
H -1.770 -1.835 -1.437
H -0.195 -2.118 0.484
H -1.756 0.327 0.329
H 0.434 0.542 2.167
H 0.514 2.626 1.425
H 0.212 2.241 -0.145
H 2.533 0.616 -0.172

16
transition state, 49.4 kcal/mol above the reactant
C -0.608 -1.732 -1.263
C 0.084 -1.031 -0.117
N -0.656 0.136 0.327
C -0.339 0.722 1.465
N -0.476 2.066 1.643
C 1.465 -0.408 -0.509
N 1.380 0.480 -1.425
H 0.041 -2.525 -1.629
H -0.765 -1.032 -2.084
H -1.559 -2.165 -0.962
H 0.212 -1.690 0.740
H -0.806 0.771 -0.451
H -0.119 0.102 2.320
H -0.138 2.426 2.517
H -0.243 2.647 0.853
H 2.301 0.856 -1.635

16
product, 15.2 kcal/mol relative to the reactant
C -0.694 -1.643 -0.979
C 0.337 -0.815 -0.214
N -0.243 0.470 0.161
C -0.567 0.618 1.378
N -1.202 1.738 1.850
C 1.571 -0.713 -1.089
N 1.776 0.522 -1.456
H -0.265 -2.597 -1.276
H -1.007 -1.108 -1.875
H -1.573 -1.817 -0.360
H 0.642 -1.381 0.677
H 1.165 1.281 -1.156
H -0.409 -0.156 2.135
H -1.098 1.947 2.826
H -1.208 2.531 1.232
H 2.546 0.743 -2.063

Bond lengths, start to saddle to product (Å; atoms in order): N3–H12 1.01, 1.02, 2.09; C4–C6 1.53, 2.90, 3.53; N7–H12 3.87, 2.41, 1.02